Calculated relative energies of isomers, kJ/mol (gas phase, no zero-point energy; best shapes found; ±3 kJ/mol)

CC/C(C)=C1/COCC1=S < CC/C(C)=C1\COCC1=S < CCC1=C(COC)C(=S)C1 < C=C(CC)C(=C=S)COC < C=C/C(COC)=C1/SC1C
0, 1, 90, 95, 111